Calculated reactions, lowest barriers found (gas phase, no zero-point energy; products apart; from a machine-learned potential)

product, barrier, reaction energy (kJ/mol)

CSC1(C)OC(Br)=C1C#CBr
CS/C(C)=C(\C#CBr)C(=O)Br	54 ± 3	-119 ± 3
C=S.CC1=C(C#CBr)C(Br)O1	210 ± 3	120 ± 3
C=C(OC(Br)=C=C=CBr)SC	251 ± 3	36 ± 3


C=C1OC1(C)CC=O
CC1(CC=O)CC1=O	123 ± 8	-19 ± 1
C=C(O)/C(C)=C\C=O	197 ± 1	-88 ± 1
C=C(O)C(=C)CC=O	217 ± 1	-83 ± 1
C=COC(=C)C(C)=O	221 ± 1	-56 ± 1


C#CSN(C)CO
C/N=C/O.C=C=S	128 ± 2	-62 ± 2
C=C=S.C=NCO	145 ± 2	-3 ± 2
C#CSNC.C=O	200 ± 2	80 ± 2


CSS/C=C\O
CS.O=CC=S	136 ± 2	109 ± 2
C=S.OCC=S	203 ± 2	155 ± 2